Loss of bromide: 4 computed examples (gas phase, no zero-point energy; products in contact; closed-shell steps only)

(reaction energy; kcal/mol)
BrN=C=C1CON1 → C=C(C#N)[NH+]=O.[Br-]: -19.4 ± 2.1
[BH3-]O/C(C)=[NH+]\CBr → BO/C(C)=[NH+]\C.[Br-]: -17.7 ± 0.6
C=C1C(COC)=CC=CC1Br → C/[O+]=C\c1ccccc1C.[Br-]: 11.3 ± 0.8
CCC(N)(Br)C(C)(O)O → C/C=C(/[NH3+])C(C)(O)O.[Br-]: 15.2 ± 0.7